Easiest computed reactions found for N=CCl, by partner (gas phase, electronic energies; reactants and products apart)

phenol: N[C@@H](Cl)[C@@H]1C=CC=CC1=O, barrier 24.2 ± 0.7 kcal/mol, ΔE -0.7 ± 0.7 kcal/mol
formic acid: NC(Cl)OC=O, barrier 14.1 ± 0.4 kcal/mol, ΔE -11.6 ± 0.4 kcal/mol
pyrrole: Cl[C@@H]1N[C@@H]2C=C[C@H]1N2, barrier 29.9 ± 0.6 kcal/mol, ΔE 8.1 ± 0.6 kcal/mol
hydrogen fluoride: F.N[C]Cl, barrier 27.9 ± 0.3 kcal/mol, ΔE 28.6 ± 0.3 kcal/mol